[4+2] cycloaddition: 6 computed examples (gas phase, no zero-point energy; relative to separate molecules; machine-learned potential)

barrier, reaction energy in kcal/mol
CC1=CC=CC1.FC1C=CS1>>C[C@@]12C=C[C@@H](C1)[C@@H]1[C@H](F)S[C@@H]12  11 ± 1  -34 ± 1
NC1(C=S)CC1.O=C=C=C=CCl>>NC1([C@@H]2S[C@@H](Cl)C#CC2=O)CC1  15 ± 1  -16 ± 1
C#CC(=O)C=O.C#CC(Cl)=C=O>>O=CC(=O)C1=CC(=O)C(Cl)=C=C1  22 ± 1  -49 ± 1
O=C1SNC1=S.SC1=CC=CC1>>S[C@@]12CC=C[C@@H]1OC1=C(NS1)S2  28 ± 1  9 ± 1
C1=CC=CN=1.N#CCC#N>>N#CCC1=NC2C=NC1=C2  29 ± 2  8 ± 2
CSNC=O.Cc1occc1Cl>>CSN[C@@H]1O[C@H]2C=C(Cl)[C@]1(C)O2  39 ± 1  12 ± 1